Isomers, calculated energies in kcal/mol (electronic energies, gas phase; best shapes found; machine-learned potential, ±0.6 kcal/mol)

CC1=NNCON1  0
C=N/N=C(/C)NO  3
C=C1NNCON1  14
CC1=N[NH2+]CO[N-]1  19

---

OB(O)C1=NOCC1  0
C/C=C(\N=O)B(O)O  22
O=NC1(B(O)O)CC1  31
C=CC(N=O)B(O)O  33
OB(O)C1=CC[OH+][N-]1  59

---

CSCC(C)CC(C)=N  0
CSCC(C)/C=C(\C)N  3
[CH2-]/C([NH3+])=C\C(C)CSC  66

---

NC(N)C1=CCCO1  0
N/C=C1/OCCC1N  2
N=C[C@@H]1OCC[C@H]1N  2
N=C[C@@H]1OCC[C@@H]1N  3
CCO/C(C=N)=C/N  8
NC#CC(N)CCO  27

---

C=C(CCC=C=CC)C(N)=S  0
C=C1CCC(=C=CC)C1(N)S  1
C=C1CCC(=C=CC)C1([NH3+])[S-]  22

---

c1ccc(C2=NOCC2)cc1  0
C/C=C(\N=O)c1ccccc1  26
C=CC(N=O)c1ccccc1  32

---

CS(=O)C1=NOCC1  0
C/C=C(\N=O)S(C)=O  20
C=CC(N=O)S(C)=O  28
[CH2-][S+](O)C1=NOCC1  29
CS(=O)N1[C]CCO1  38

---

C[C@@H]1C[C@]2(F)O[C@H]1C[C@@H]2Br  0
C[C@@H]1CC(F)=C(Br)C[C@@H]1O  7
C/C(Br)=C(/F)CC(C)C=O  19
C=C(Br)[C@H](F)C[C@@H](C)C=O  21
CCC/C(F)=C(/Br)CC=O  22

---

CC(=O)/C(O)=C/C(C)=C/C=O  0
C=C(/C=C(\O)C(C)=O)CC=O  4
CC(=O)C(=O)C=C1CC(O)C1  17
CC(=O)/C(O)=C/C1=CC(O)C1  19
C/C(O)=C1\C=C2C[C@@H](O)[C@@H]2O1  36
CC(=O)[C@@H](O)/C=C1\[C@@H]2[C@H](O)[C@H]12  58

---

CC(=N)C(Cl)C(=N)N  0
C/C(C=C(N)N)=N\Cl  16
C/C(=C/C(=N)N)NCl  22
CC(=N)/C=C(/N)NCl  34
CC(=C=C(N)N)NCl  52